Calculated reactions, lowest barriers found (electronic energies, gas phase; relative to separate molecules; products in contact)

COC[O+](C)C1CS1

| product | reaction energy (kcal/mol) | barrier (kcal/mol) |
|---|---|---|
| COC[O+](C)CC=S | 5.8 ± 0.6 | 30.8 ± 0.6 |
| C=O.COC1C[S+]1C | -16.4 ± 0.6 | 52.6 ± 0.6 |
| C=O.C[O+](C)C1CS1 | 7.5 ± 0.6 | 58.4 ± 0.6 |
| C=C(S)[O+](C)COC | 3.1 ± 0.6 | 63.1 ± 2.1 |

C1=C2CCCC12.COC1=NC1F

| product | reaction energy (kcal/mol) | barrier (kcal/mol) |
|---|---|---|
| CO[C@]1([C@@H]2[C@H]3CCC[C@H]32)N=C1F | -57.2 ± 0.8 | 17.0 ± 0.8 |
| CO[C@]1([C@H]2C3=CCC[C@@H]32)N[C@@H]1F | -27.8 ± 0.8 | 54.5 ± 0.9 |